Addition, calculated (gas phase, electronic energies; relative to separate molecules; closed-shell steps only)

(reaction energy, barrier; kcal/mol)
C#N.O=Cc1ccc[nH]1 | N#CC1(C=O)C=CCN1 | +11.1 ± 0.6 | 53.2 ± 0.6
OCc1ccc[nH]1.c1ccncc1 | OCc1cccn1C1CC=CC=N1 | +10.4 ± 0.9 | 76.4 ± 1.1
C=P.N#Cc1ccc[nH]1 | CPC1C=NC(C#N)=C1 | -12.6 ± 0.6 | 31.1 ± 0.6
N#Cc1ccc[nH]1.O | N#C[C@@H]1C=C[C@@H](O)N1 | +14.6 ± 0.6 | 66.3 ± 0.6
O=Cc1ccc[nH]1.S | O/C=C1/NC=CC1S | +17.6 ± 0.6 | 33.7 ± 0.6
C=[N+](C)[O-].c1c[nH]c(-c2cccs2)c1 | CN([O-])CC1C=CC(c2cccs2)=[NH+]1 | +19.9 ± 2.2 | 22.2 ± 2.2
C=CN(C)C.ClCc1ccc[nH]1 | C[C@@H](N(C)C)[C@@]1(CCl)C=CC=N1 | -3.2 ± 0.8 | 29.5 ± 0.8
Br.c1c[nH]c(-c2cccs2)c1 | BrC1CC=C(c2cccs2)N1 | -0.8 ± 0.8 | 20.9 ± 0.8
CCc1ccc[nH]1.c1ccoc1 | CCC1=C[C@@H]([C@@H]2C=COC2)C=N1 | +8.8 ± 0.8 | 50.6 ± 0.8
CBC.c1cc[nH]c1 | CB(C)C1C=CCN1 | -2.5 ± 0.6 | 33.4 ± 0.6
O=[O+][O-].c1c[nH]c(C2CCC2)c1 | OOOC1C=CC(C2CCC2)=N1 | -34.4 ± 0.8 | 2.4 ± 2.2
FB(F)F.c1cc[nH]c1 | F[B-](F)(F)C1=CC=[NH+]C1 | +21.4 ± 0.6 | 72.1 ± 0.6
C=P.Fc1ccc(-c2ccc[nH]2)cc1 | Fc1ccc(C2=NC=CC2CP)cc1 | -10.6 ± 1.0 | 31.5 ± 1.0
c1cc[nH]c1.c1ccoc1 | C1=CC(c2ccco2)NC1 | +2.8 ± 0.7 | 56.2 ± 0.7
CC(P)=C=O.CO/C(F)=C\F | C=C(P)C(=O)C(F)(CF)OC | -27.7 ± 0.8 | 45.8 ± 0.8